Computed reactions and their energies (electronic energies, gas phase; reactants and products apart; closed-shell steps only; ±0.6 kcal/mol)

Reactions of C#CC(=S)CC.PCC1C=C1

| product | reaction energy (kcal/mol) | kind |
|---|---|---|
| CCC1=C=C[C@@H]2[C@@H](CP)[C@@H]2S1 | -55.5 | [4+2] cycloaddition |
| C=C=C(CC)SPCC1C=C1 | -34.9 | addition |

Reactions of N=C(CN)CCCBr

| product | reaction energy (kcal/mol) | kind |
|---|---|---|
| NC1(CCCBr)CN1 | 15.1 |  |
| Br.C=CCC(=N)CN | 21.3 | loss of hydrogen bromide |
| C=C(N)CN.C=CBr | 28.9 |  |
| NC/C(N)=C\CCBr | 2.7 | [1,3] hydrogen shift |
| CCCBr.N#CCN | 7.7 |  |

Reactions of C/C=C(\F)SCO

| product | reaction energy (kcal/mol) | kind |
|---|---|---|
| C=O.CCC(F)=S | 9.9 | loss of formaldehyde |
| C/C=C(\F)S.C=O | 21.0 | loss of formaldehyde |
| CC(CO)C(F)=S | -8.5 | [1,3] shift of a group |
| C/C=C(/O)F.C=S | 20.8 |  |

Reactions of C=CCC=C=S.CO/N=C(/N)O

| product | reaction energy (kcal/mol) | kind |
|---|---|---|
| CON(C(=N)O)C(C)CC=C=S | -18.2 | addition |

Reactions of CC[C@@](F)(Cl)[C@@H]1OC=N[C@H]1C

| product | reaction energy (kcal/mol) | kind |
|---|---|---|
| CC/C(F)=C1/OC=NC1C.Cl | 22.0 | loss of hydrogen chloride |
| CC[C@@](F)(Cl)[C@H]1[C@H](C)N1C=O | 19.4 | [1,3] shift of a group |
| CCC(F)(Cl)C/C(C)=N\C=O | 3.2 |  |
| C[C@@H]1N=CO[C@H]1[C@](C)(F)CCl | 1.4 |  |
| CCC(F)(Cl)/C=C(/C)NC=O | -2.3 |  |

Reactions of CC(=O)ON(C)CCS

| product | reaction energy (kcal/mol) | kind |
|---|---|---|
| C=NCCS.CC(=O)O | -20.1 | loss of acetic acid |
| C/N=C/CS.CC(=O)O | -23.1 | loss of acetic acid |
| C/N=C\CS.CC(=O)O | -18.6 | loss of acetic acid |
| CC(=O)OCN(C)CS | -28.0 |  |
| C=S.CC(=O)ON(C)C | 30.2 |  |